[1,3] hydrogen shift, calculated (gas phase, no zero-point energy; closed-shell steps only; ±0.5 kcal/mol)

(barrier, reaction energy; kcal/mol)
- C=CC(N)(O)CCCl → C=[C-]C([NH3+])(O)CCCl: 70.5, 69.0
- C=C(C)C(C)(N)CNC → C=C(C)C(C)([NH3+])[CH-]NC: 73.7, 65.9
- NC(O)CC(F)F → [NH3+]C(O)[CH-]C(F)F: 68.9, 62.6
- NC1=CC(F)(S)C1 → [NH2+]=C1CC(F)([S-])C1: 46.0, 35.8
- C/C=C(/C)N[SiH3] → [CH2-]/C(=C/C)[NH2+][SiH3]: 81.7, 70.8
- CN[C@H](S)O[C@H](C)CO → C[NH2+][C@H]([S-])O[C@H](C)CO: 32.8, 14.3